Computed reactions, easiest found (gas phase, electronic energies; reactants and products apart; closed-shell steps only; machine-learned potential)

Start: C=C1O[C@H]2NN[C@@H]1N2

| product | reaction energy (kcal/mol) | barrier (kcal/mol) |
|---|---|---|
| C=C([O-])C1NNC=[NH+]1 | +22 ± 1 | 27 ± 1 |
| C=C(O)C1N=CNN1 | -7 ± 1 | 31 ± 1 |
| C=C(O)C1NC=NN1 | -11 ± 1 | 32 ± 1 |
| C=C1OC=NC1NN | -4 ± 1 | 64 ± 1 |
| C=C1C=NNC(N)O1 | -14 ± 1 | 65 ± 1 |
| C=C1OC=NNC1N | -7 ± 1 | 69 ± 1 |
| C[C@]12O[C@@H]3N[C@H]1N2N3 | +2 ± 1 | 71 ± 1 |

* * *

Start: CC(/C(N)=C/N)=C(\O)N1CC1

| product | reaction energy (kcal/mol) | barrier (kcal/mol) |
|---|---|---|
| C/C(C(=N)CN)=C(\O)N1CC1 | +1 ± 1 | 69 ± 1 |

* * *

Start: CC1=C(C)P(C)S1.CC1CCN=N1

| product | reaction energy (kcal/mol) | barrier (kcal/mol) |
|---|---|---|
| CC1=NN([C@]2(C)SP(C)[C@H]2C)CC1 | -22 ± 1 | 39 ± 1 |

* * *

Start: O=C(F)SC1CC1

| product | reaction energy (kcal/mol) | barrier (kcal/mol) |
|---|---|---|
| C=CCOC(F)=S | +13 ± 1 | 59 ± 1 |
| O=C(SF)C1CC1 | +20 ± 1 | 60 ± 1 |
| C=CCSC(=O)F | -6 ± 1 | 68 ± 1 |
| C1=CC1.OC(F)=S | +61 ± 1 | 72 ± 1 |
| O=C(F)CCC=S | -9 ± 1 | 74 ± 1 |
| FC(=S)OC1CC1 | +19 ± 1 | 74 ± 1 |
| O=C(F)CC1CS1 | -9 ± 1 | 77 ± 2 |
| FC1CC1.O=C=S | +5 ± 1 | 83 ± 1 |
| O[C]F.S=C1CC1 | +82 ± 1 | 91 ± 1 |

* * *

Start: C=C[SiH]1CCN=C(CNC)S1

| product | reaction energy (kcal/mol) | barrier (kcal/mol) |
|---|---|---|
| C=C[Si](=S)CC/N=C/CNC | +13 ± 1 | 52 ± 1 |
| C=C[SiH]1CCNC(=C)S1.C=N | +25 ± 1 | 61 ± 1 |
| C=C[SiH]1CCN/C(=C/NC)S1 | +8 ± 1 | 69 ± 1 |

* * *

Start: COC1(C)NN1.OC1=NSCC1

| product | reaction energy (kcal/mol) | barrier (kcal/mol) |
|---|---|---|
| COC1(C)NN1.O=C1CCSN1 | -4 ± 1 | 27 ± 1 |